Calculated reactions (gas phase, electronic energies)

{
 "reactant": "C=C[C@@]12C=N[C@@H](F)N1N2",
 "reactions_ev": [
  {
   "product": "C=C[C-]1C=NC(F)N=[NH+]1",
   "barrier": 1.56,
   "error": 0.09,
   "type": "ring opening"
  }
 ]
}


{
 "reactant": "C[SiH2]C(N)N(P)N(C)C",
 "reactions_ev": [
  {
   "product": "C[SiH2]C(N)N([PH-])[NH+](C)C",
   "barrier": 1.8,
   "error": 0.03,
   "type": "[1,3] hydrogen shift"
  },
  {
   "product": "CN(C)NP.C[SiH2]C=N",
   "barrier": 2.64,
   "error": 0.03
  }
 ]
}